Computed activation energies (gas phase, no zero-point energy; machine-learned potential, ±0.8 kcal/mol)

product, barrier (kcal/mol)

Reactions of CS(=O)CC(=O)/C=C/CCO
C=C(O)/C=C/CCO.C=S=O	42
C=CCC(=O)CS(C)=O.C=O	45  (loss of formaldehyde)
C[S+](O)/C=C([O-])\C=C\CCO	47  ([1,3] hydrogen shift)
[CH2-][S+](O)CC(=O)/C=C/CCO	53  ([1,3] hydrogen shift)
[CH2-][S+]1CC(=O)CC(CCO)O1	61
CS(=O)/C=C(O)/C=C/CCO	64  ([1,3] hydrogen shift)
[CH2-][S+]1CC(=O)C(CCCO)O1	79
CS(=O)CC(=O)C1CCCO1	79
C[S+]1C=C([O-])CC(CCO)O1	89